Calculated relative energies of isomers, kcal/mol (gas phase, electronic energies; best shapes found; ±0.6 kcal/mol)

C1=C2SCCP2CCC1 < CC1[S+]2C3=P12CCC[CH-]3 < C=CP1CCCCC1=S < C=CCCC(=S)/P=C/C < C=CCCC(=S)/P=C\C < C=CCC/C(S)=P\C=C
0.0, 14.5, 15.6, 40.3, 41.4, 42.0

C=C(C)C(=C)C=S < CC1=C(C=S)CC1 < CC1=CC/C1=C\S < C=C1CC/C1=C/S < CC12CCC1=CS2
0.0, 3.0, 7.5, 7.6, 25.3